Computed reactions, easiest found (gas phase, no zero-point energy; products apart; machine-learned potential)

product, barrier, reaction energy (kcal/mol)

**CC=C=C(C)OC(C)O**
C/C=C/C(C)=O.CC=O	28.6 ± 0.4	-12.6 ± 0.4  (loss of acetaldehyde)
C/C=C\C(C)=O.CC=O	29.1 ± 0.4	-10.1 ± 0.4  (loss of acetaldehyde)
CC#CCC.CC(=O)O	46.5 ± 0.4	-10.9 ± 0.4  (loss of acetic acid)
C/C=C/C(C)=O.C=CO	49.1 ± 0.4	-3.3 ± 0.4
CC=C=C(C)O.CC=O	49.6 ± 0.4	+14.2 ± 0.4  (loss of acetaldehyde)
CCC1=C(C)OC(C)O1	60.7 ± 0.4	-22.6 ± 0.4
C=COC(C)=C=CC.O	71.8 ± 0.4	+22.5 ± 0.4  (loss of water)

* * *

**CC1=NC(C(=O)F)C(=O)C1**
CC1=CC(=O)[C@H]2N1[C@]2(O)F	50.8 ± 0.7	+30.2 ± 0.7
C/C(C=C=O)=N/C=C(\O)F	52.2 ± 0.7	+32.4 ± 0.7
C=C1CC(=O)[C@H]2N1[C@]2(O)F	62.2 ± 0.7	+38.4 ± 0.7
CC1=N/C(=C(/O)F)C(=O)C1	66.7 ± 0.7	+5.0 ± 0.7  ([1,3] hydrogen shift)
CC1=CC(=O)C=N1.O=CF	71.3 ± 0.7	+30.6 ± 0.7
C=C(C)/N=C(\C=O)C(=O)F	71.9 ± 2.1	+31.0 ± 0.7
CC1=NC(C(=O)F)C(O)=C1	74.2 ± 0.7	+5.7 ± 0.7  ([1,3] hydrogen shift)
C=C1C[C@]2(O)[C@H](C(=O)F)N12	88.4 ± 0.8	+52.3 ± 0.7